[1,6] hydrogen shift: 5 computed examples (gas phase, no zero-point energy; closed-shell steps only; ±0.6 kcal/mol)

barrier in kcal/mol
- CNC(C)=[N+]=C=C(N)[O-] → C=C(N=C=C(N)O)NC: 38
- CC#CC=C=N → C=C=C=C[C]N: 61
- CCC(=N)C#CN(C)OC → C=[N+]([C-]=C=C(N)CC)OC: 74
- COC(=O)CC(=N)[O-] → [CH2-]OC(=O)CC(N)=O: 34
- CNC(C)=[N+]=C=C(N)[O-] → C/N=C(/C)N=C=C(N)O: 44